Computed reactions and their energies (electronic energies, gas phase; products apart; closed-shell steps only; machine-learned potential, ±0.7 kcal/mol)

C=CC/N=C(\Cl)CCC

| product | reaction energy (kcal/mol) | kind |
|---|---|---|
| CC/C=C(\Cl)N1CC1C | 17.1 |  |
| CCCC1=NCC(Cl)C1 | -18.6 |  |
| CCC/C(Cl)=N/C1CC1 | 3.5 |  |
| C=C[CH-]/[NH+]=C(\Cl)CCC | 30.4 | [1,2] hydrogen shift |
| C#C.C=NC(Cl)CCC | 47.3 | loss of acetylene |

CN(F)[C@]1(C)CC(=O)N2C[C@H]21

| product | reaction energy (kcal/mol) | kind |
|---|---|---|
| C=N[C@]1(C)CC(=O)N2C[C@H]21.F | -29.8 | loss of hydrogen fluoride |
| CN1[C@@H]2C(=O)N3C[C@H]3[C@@]21C.F | -18.0 | loss of hydrogen fluoride |
| CN(F)C1(C)CC=NC(=O)C1 | -17.2 |  |
| CN(F)C1(C)CC(=O)[NH+]2[CH-]C21 | 46.6 | [1,2] hydrogen shift |
| CN(F)[C@](C)(CC=O)[C@@H]1C=N1 | 34.0 |  |
| CN(F)[C@](C)(C=C=O)[C@@H]1CN1 | 22.5 |  |

C=N/C(C)=C\C(C#N)NN

| product | reaction energy (kcal/mol) | kind |
|---|---|---|
| C=N/C(C)=C\C=C=N.N=N | 38.5 |  |
| C=N/C(C)=C\C1NNC1=N | 12.1 |  |

CN/C(C)=C1/CC=CC1=S

| product | reaction energy (kcal/mol) | kind |
|---|---|---|
| C/N=C(\C)C1=C(S)C=CC1 | 11.7 | [1,5] hydrogen shift |
| C/[NH+]=C(\C)C1C=CC=C1[S-] | 27.6 | [1,2] hydrogen shift |

C[C@]1([C@](C)(O)S)OCPO1

| product | reaction energy (kcal/mol) | kind |
|---|---|---|
| CC(=S)C1(C)OCPO1.O | 15.0 | loss of water |
| CC(=O)C1(C)OCPO1.S | 11.6 | loss of hydrogen sulfide |
| C=C(OCPO)C(C)(O)S | 17.3 |  |
| C=C(OPCO)C(C)(O)S | 19.0 |  |
| C=PO[C@](C)(O)[C@](C)(O)S | 4.3 |  |
| CC(=O)S.C[C]OPCO | 71.8 |  |
| CO[C@@]1(C)OPO[C@]1(C)S | -6.7 |  |

C/C=C(/C)N1NC1=O

| product | reaction energy (kcal/mol) | kind |
|---|---|---|
| C=C/C(C)=N\C(N)=O | -54.7 |  |
| CC1=NC(=N)OC1C | -53.9 | [3,3] sigmatropic shift |
| C=C/C(C)=N/C(N)=O | -53.4 |  |
| C/C=C(/C)NN=C=O | -18.2 |  |
| CC1=NC1C.N=C=O | -16.4 | loss of isocyanic acid |
| CC/C(C)=N\N=C=O | -32.4 |  |